Partners for Fc1ccc(C2=CCC2)cc1: lowest computed barriers found (electronic energies, gas phase; relative to separate molecules)

| partner | products | barrier (kcal/mol) | reaction energy (kcal/mol) |
|---|---|---|---|
| phosphaethene | FC1=C[C@@H]2CP[C@@H]3CCC3=C2C=C1 | 14.6 ± 0.9 | -19.4 ± 0.9 |
| hydrogen bromide | Fc1ccc(C2(Br)CCC2)cc1 | 22.2 ± 0.9 | -20.8 ± 0.8 |
| hydrogen chloride | FC1=CC(Cl)C(=C2CCC2)C=C1 | 28.4 ± 0.8 | 10.6 ± 0.8 |
| acetic acid | CC(=O)O[C@@H]1CC[C@H]1c1ccc(F)cc1 | 35.5 ± 1.1 | -16.7 ± 1.1 |
| vinyl alcohol | C[C@@H](O)[C@]1(c2ccc(F)cc2)C=CC1 | 37.6 ± 1.0 | -19.6 ± 1.0 |
| imidazole | FC1=C[C@@H]2C(=C3CC[C@@H]3[C@@H]3NC=N[C@@H]32)C=C1 | 38.2 ± 1.1 | 6.7 ± 1.1 |
| hydrogen cyanide | FC1=C[C@@H]2C=N[C@@H]3CCC3=C2C=C1 | 38.3 ± 0.9 | 3.7 ± 0.9 |
| hydrogen sulfide | Fc1ccc(C2(S)CCC2)cc1 | 39.6 ± 2.2 | -20.2 ± 0.8 |
| methyl vinyl ether | CO[C@@H](C)[C@]1(c2ccc(F)cc2)C=CC1 | 42.0 ± 1.1 | -18.1 ± 1.1 |
| methylamine | CN[C@@H]1CC[C@H]1c1ccc(F)cc1 | 44.8 ± 0.9 | -19.8 ± 0.9 |